Computed reactions, easiest found (electronic energies, gas phase; reactants and products apart; closed-shell steps only; machine-learned potential)

{"reactant": "CC#CC(C)(Cl)/C(O)=C/C", "reactions_kcal_mol": [{"product": "C=C=C=C(C)/C(O)=C/C.Cl", "barrier": 45.6, "reaction_energy": 19.7, "error": 0.7, "type": "loss of hydrogen chloride"}, {"product": "C=C=C1[C@@](C)(Cl)[C@@]1(O)CC", "barrier": 56.8, "reaction_energy": 21.2, "error": 0.7}, {"product": "C=C[C@]1(O)/C(=C/C)[C@@]1(C)Cl", "barrier": 59.6, "reaction_energy": 11.0, "error": 0.7}, {"product": "CC#CC(C)(Cl)C(=O)CC", "barrier": 66.0, "reaction_energy": -9.8, "error": 0.7, "type": "[1,3] hydrogen shift"}, {"product": "C/C=C1\\O/C(=C/C)C1(C)Cl", "barrier": 71.7, "reaction_energy": -4.8, "error": 0.8}, {"product": "CC#CO.CC=C=C(C)Cl", "barrier": 83.8, "reaction_energy": 49.0, "error": 0.7}]}

* * *

{"reactant": "CCC1=CON1CN", "reactions_kcal_mol": [{"product": "CC/C(C=O)=N\\CN", "barrier": 20.4, "reaction_energy": -54.9, "error": 2.1, "type": "ring opening"}, {"product": "CC/C(C=O)=N/CN", "barrier": 22.5, "reaction_energy": -49.5, "error": 2.1, "type": "ring opening"}, {"product": "C=N.CCC1=NOC1", "barrier": 42.3, "reaction_energy": 11.9, "error": 0.6}]}

* * *

{"reactant": "CCCO[C@H]1C[C@@]1(C)Cl", "reactions_kcal_mol": [{"product": "C=C(Cl)CCOCCC", "barrier": 65.5, "reaction_energy": -6.9, "error": 0.6}, {"product": "C=C1CC1OCCC.Cl", "barrier": 68.9, "reaction_energy": 30.9, "error": 0.6, "type": "loss of hydrogen chloride"}, {"product": "CCCO/C(C)=C(/C)Cl", "barrier": 68.9, "reaction_energy": -10.4, "error": 0.6}, {"product": "C=C(Cl)C(C)OCCC", "barrier": 75.3, "reaction_energy": -9.4, "error": 2.1}, {"product": "CCCOC1C=C1C.Cl", "barrier": 75.5, "reaction_energy": 36.0, "error": 0.6, "type": "loss of hydrogen chloride"}]}

* * *

{"reactant": "CN=C=C1CS1.CNP(C)CN", "reactions_kcal_mol": [{"product": "CN[C]C1(CP(CN)NC)CS1", "barrier": 49.8, "reaction_energy": -8.4, "error": 0.8, "type": "addition"}]}

* * *

{"reactant": "C1=C2CNCN2N1.C=CC(Br)=C=S", "reactions_kcal_mol": [{"product": "C[C@H](C(Br)=C=S)[C@@]12C=NN1CNC2", "barrier": 31.1, "reaction_energy": -44.8, "error": 0.9, "type": "addition"}]}

* * *

{"reactant": "C=NOC(C)=C=C(C)N", "reactions_kcal_mol": [{"product": "C#N.CC(=O)/C=C(\\C)N", "barrier": 23.1, "reaction_energy": -59.6, "error": 0.7, "type": "loss of hydrogen cyanide"}, {"product": "C=N/C(C(C)=O)=C(/C)N", "barrier": 30.0, "reaction_energy": -62.6, "error": 2.1, "type": "[1,3] shift of a group"}, {"product": "CC#CC(C)(N)CN=O", "barrier": 36.3, "reaction_energy": 7.3, "error": 0.7, "type": "[3,3] sigmatropic shift"}]}

* * *

{"reactant": "CC1=CCNC=C1C", "reactions_kcal_mol": [{"product": "CC1=C(C)CCN=C1", "barrier": 46.3, "reaction_energy": -2.8, "error": 0.6, "type": "[1,5] hydrogen shift"}, {"product": "C=C/C(C)=C(/C)C=N", "barrier": 51.2, "reaction_energy": 12.2, "error": 0.6, "type": "ring opening"}, {"product": "CC1=C(C)CNC=C1", "barrier": 52.8, "reaction_energy": -0.6, "error": 0.6, "type": "[1,5] hydrogen shift"}, {"product": "CC1=C(C)C2CN2C1", "barrier": 66.8, "reaction_energy": 16.9, "error": 0.6}, {"product": "CC1=C[NH2+]C=C[C-]1C", "barrier": 83.0, "reaction_energy": 44.8, "error": 0.6, "type": "[1,2] hydrogen shift"}, {"product": "CC1=[C-]C[NH2+]C=C1C", "barrier": 93.6, "reaction_energy": 73.1, "error": 0.6, "type": "hydrogen shift"}]}

* * *

{"reactant": "CC(N=S)OC=N", "reactions_kcal_mol": [{"product": "C/C=N/SNC=O", "barrier": 11.2, "reaction_energy": -25.0, "error": 2.1, "type": "[3,3] sigmatropic shift"}, {"product": "CC1=NSC(N)O1", "barrier": 27.9, "reaction_energy": -38.3, "error": 2.1}, {"product": "C/C=N/S.N=C=O", "barrier": 37.8, "reaction_energy": -22.7, "error": 2.1, "type": "loss of isocyanic acid"}, {"product": "C=CN=S.NC=O", "barrier": 48.8, "reaction_energy": 4.0, "error": 2.1}, {"product": "C/C(=N\\S)OC=N", "barrier": 55.5, "reaction_energy": -19.0, "error": 2.1, "type": "[1,3] hydrogen shift"}]}